Easiest reactions found, calculated (electronic energies, gas phase; products apart; closed-shell steps only; machine-learned potential)

CCCC(=O)C(C)(C)Cl
* C=C(C)C(=O)CCC.Cl, energy change 74 ± 3 kJ/mol; barrier 225 ± 3 kJ/mol  (loss of hydrogen chloride)
* C=C.C=C(O)C(C)(C)Cl, energy change 154 ± 3 kJ/mol; barrier 262 ± 3 kJ/mol  (loss of ethylene)
* C=CC.CC(C)(Cl)C=O, energy change 124 ± 3 kJ/mol; barrier 308 ± 3 kJ/mol  (loss of propene)
* CC/C=C(\O)C(C)(C)Cl, energy change 40 ± 3 kJ/mol; barrier 312 ± 3 kJ/mol  ([1,3] hydrogen shift)
* CC[C@@H]1O[C@@H]1C(C)(C)Cl, energy change 112 ± 3 kJ/mol; barrier 346 ± 9 kJ/mol
* C=C(C)Cl.CCCC=O, energy change 126 ± 3 kJ/mol; barrier 365 ± 3 kJ/mol
* CC(C)Cl.CCC=C=O, energy change 120 ± 3 kJ/mol; barrier 367 ± 3 kJ/mol

C[C@@H](F)[C@@](C)(C#N)C[SiH3]
* C=CC(C)(C#N)C[SiH3].F, energy change 67 ± 3 kJ/mol; barrier 262 ± 3 kJ/mol  (loss of hydrogen fluoride)
* C=CF.CC(=C=N)C[SiH3], energy change 223 ± 3 kJ/mol; barrier 303 ± 3 kJ/mol
* C=[SiH2].CC(=C=N)C(C)F, energy change 280 ± 3 kJ/mol; barrier 343 ± 3 kJ/mol
* C[C@@]1(C[SiH3])[C]NC[C@H]1F, energy change 163 ± 3 kJ/mol; barrier 381 ± 3 kJ/mol

C#CNC(=O)C(=C=C)SC
* C#CN/C(O)=C(/C#C)SC, energy change 60 ± 3 kJ/mol; barrier 196 ± 3 kJ/mol  ([1,5] hydrogen shift)
* C=C=NC(=O)C(=C=C)SC, energy change -28 ± 3 kJ/mol; barrier 323 ± 3 kJ/mol

CC#CC(C)(Br)/N=C(\N)F
* C#CC.C/C(Br)=N/C(=N)F, energy change 102 ± 3 kJ/mol; barrier 219 ± 3 kJ/mol
* C#CC.C/C(Br)=N\C(=N)F, energy change 111 ± 3 kJ/mol; barrier 228 ± 3 kJ/mol
* C/C=C1/N(C(=N)F)C1(C)Br, energy change 57 ± 3 kJ/mol; barrier 233 ± 3 kJ/mol